[R]C(N)C(=O)O: computed barriers for 13 substituents R (gas phase, electronic energies; products apart; closed-shell steps only; lowest routes found; machine-learned potential, ±0.6 kcal/mol)

R = methoxymethyl: COCC(N)C(=O)O → COCC=N.O.[C-]#[O+]

| R | barrier (kcal/mol) | reaction energy (kcal/mol) |
|---|---|---|
| 2-hydroxyethyl | 78.6 | +33.1 |
| dimethylphosphino | 76.2 | +34.6 |
| dimethylamino | 53.0 | +21.3 |
| methoxy | 62.0 | +21.2 |
| fluoromethyl | 74.0 | +33.7 |
| 2-furyl | 66.8 | +28.6 |
| ethynyl | 71.4 | +30.2 |
| methoxymethyl | 76.7 | +35.4 |
| trimethylsilyl | 73.8 | +38.9 |
| chloromethyl | 75.7 | +34.8 |
| cyano | 75.5 | +32.8 |
| cyclopropyl | 71.3 | +31.5 |
| methyl | 71.5 | +33.0 |